Lowest calculated barriers found (gas phase, electronic energies; products apart)

**CN1O[C@H](O)C(C)(C)[C@@H]1N**

| product | barrier (eV) | reaction energy (eV) | kind |
|---|---|---|---|
| CN(O)C(N)C(C)(C)C=O | 1.93 ± 0.03 | 0.31 ± 0.03 |  |
| C=NC(N)C(C)(C)C(O)O | 2.48 ± 0.03 | -1.08 ± 0.03 |  |
| C/N=C(\N)C(C)(C)C(O)O | 3.27 ± 0.09 | -1.74 ± 0.03 |  |
| CC(C)C(N)N(C)OC=O | 3.81 ± 0.03 | 0.02 ± 0.03 |  |

**CC(C)CCOCO**

| product | barrier (eV) | reaction energy (eV) | kind |
|---|---|---|---|
| C=O.CC(C)CCO | 2.09 ± 0.01 | 0.78 ± 0.01 | loss of formaldehyde |
| C=CC(C)C.OCO | 3.28 ± 0.01 | 0.67 ± 0.01 |  |
| CCC(C)C.O=CO | 3.69 ± 0.01 | -0.48 ± 0.01 | loss of formic acid |
| C.C/C=C/COCO | 4.26 ± 0.09 | 0.91 ± 0.01 | loss of methane |